Isomers by computed energy, kJ/mol (electronic energies, gas phase; best shapes found)

N=C(S)C(O)CO  0
N/C(S)=C(/O)CO  22 ± 2
[NH3+]/C([S-])=C(/O)CO  72 ± 2

NN1CCC(=O)C1=O  0
NOC1=NCCC1=O  123 ± 2
NOC1=NCC=C1O  142 ± 2
NOC1=C(O)CC=N1  194 ± 2

C=C=C(Br)CC(C#N)C(=C)O  0
C#C[C@H](Br)C[C@@H](C#N)C(=C)O  8 ± 3
C#CC(Br)(C#N)CCC(=C)O  36 ± 3
C#C[C@]1(Br)C[C@H](C(C)=O)C1=N  36 ± 3
C#C[C@]1(Br)C[C@@H]2C(=O)C[C@@]21N  71 ± 3
C#C[C@]1(Br)C[C@H](C(=C)O)C1=N  82 ± 3

CC(N)(C=O)/C=C(\S)C=O  0
CC(=N)CO/C=C(/S)C=O  62 ± 3
COC(C(C)=N)C(=S)C=O  79 ± 3
C[C@]1(N)CO[C@H]1C(=S)C=O  90 ± 3
C[C@]12CO[C@H]1[C@@](S)(C=O)N2  129 ± 3
[CH2-][C@]1([NH3+])CO[C@H]1C(=S)C=O  356 ± 9

C=C(C)C(C)/C=N/CC  0
C=C(C)C(C)CN1CC1  84 ± 3
C=C(C)C(C)C[NH+]1[CH-]C1  294 ± 3

CC[C@H](Cl)[C@H]1CS1  0
C[C@H](CCl)[C@H]1CS1  6 ± 2
CC/C(Cl)=C/CS  14 ± 2
CC[C@H]1CS[C@H]1Cl  14 ± 2
CCC(Cl)/C=C/S  18 ± 2
C=C(S)C(Cl)CC  18 ± 2